Calculated reactions, lowest barriers found (gas phase, no zero-point energy; products apart)

reactant: C=C/C=C/CCl
product: ClCC1C=CC1
reaction energy: 0.46 ± 0.02 eV
barrier: 1.99 ± 0.02 eV

reactant: C=C/C=C/CCl
product: C=CC(Cl)C=C
reaction energy: 0.22 ± 0.02 eV
barrier: 2.21 ± 0.09 eV

reactant: C=C/C=C/CCl
product: C=C[C@H]1C[C@@H]1Cl
reaction energy: 0.49 ± 0.02 eV
barrier: 2.52 ± 0.09 eV

reactant: C=C/C=C/CCl
product: C=C=CC=C.Cl
reaction energy: 1.29 ± 0.02 eV
barrier: 2.68 ± 0.09 eV

reactant: C=C/C=C/CCl
product: C/C=C\C=C\Cl
reaction energy: -0.02 ± 0.02 eV
barrier: 3.16 ± 0.02 eV

reactant: C=C/C=C/CCl
product: C/C=C\C=C/Cl
reaction energy: -0.04 ± 0.02 eV
barrier: 3.22 ± 0.02 eV

reactant: C=CC(OC(=O)CCC#N)c1ccncc1
product: N#CCCC(=O)OC/C=C\c1ccncc1
reaction energy: -0.07 ± 0.05 eV
barrier: 1.83 ± 0.05 eV

reactant: CC(=O)[S+]1CC1c1ccncc1
product: C=C(/[S+]=C(/C)O)c1ccncc1
reaction energy: -0.11 ± 0.04 eV
barrier: 1.60 ± 0.04 eV

reactant: CC(=O)[S+]1CC1c1ccncc1
product: CC(=O)[S+]1CC=C2C=CN1C=C2
reaction energy: 2.91 ± 0.04 eV
barrier: 3.50 ± 0.04 eV

reactant: CC(=O)[S+]1CC1c1ccncc1
product: C=C(O)[S+]1CC1c1ccncc1
reaction energy: 0.62 ± 0.04 eV
barrier: 3.58 ± 0.04 eV

reactant: C=C=C(F)[C@H](Cl)[C@H](BC)C=N
product: C=C(N/C=C/BC)/C(F)=C\Cl
reaction energy: -0.88 ± 0.03 eV
barrier: 1.44 ± 0.03 eV

reactant: COBC(O)(O)/C(C)=C/CO
product: CO[BH-](C(O)=[OH+])/C(C)=C/CO
reaction energy: 0.47 ± 0.03 eV
barrier: 1.16 ± 0.03 eV

reactant: COBC(O)(O)/C(C)=C/CO
product: C=CC(C)=C(O)O.COBO
reaction energy: -1.19 ± 0.03 eV
barrier: 1.59 ± 0.03 eV

reactant: COBC(O)(O)/C(C)=C/CO
product: COBC(=O)/C(C)=C/CO.O
reaction energy: 0.40 ± 0.03 eV
barrier: 2.06 ± 0.03 eV

reactant: COBC(O)(O)/C(C)=C/CO
product: C=CC(=C)C(O)(O)[BH-]([OH2+])OC
reaction energy: 0.08 ± 0.03 eV
barrier: 2.80 ± 0.03 eV

reactant: COBC(O)(O)/C(C)=C/CO
product: COBC(O)(O)[C@H](C)[C@H]1CO1
reaction energy: 0.36 ± 0.03 eV
barrier: 3.23 ± 0.03 eV

reactant: C#CC/C=C/C(=C)CN
product: NCC1=CC2CC2=CC1
reaction energy: -0.16 ± 0.03 eV
barrier: 2.02 ± 0.03 eV

reactant: C#CC/C=C/C(=C)CN
product: C=C(/C=C/C1C=C1)CN
reaction energy: 0.78 ± 0.03 eV
barrier: 3.07 ± 0.03 eV